[1,2] hydrogen shift, calculated (electronic energies, gas phase; closed-shell steps only; from a machine-learned potential)

(barrier, reaction energy; kJ/mol)
CN(N)[PH]#[N+][S-] | CN(N)/P=[NH+]/[S-] | 144 ± 9 | -61 ± 9
N/C([SiH3])=C1/NN=C1C=O | N/C([SiH3])=C1N=[NH+]C/1=C\[O-] | 241 ± 3 | 63 ± 3
C/N=N\C1=C(Cl)CC1Cl | C=[NH+][N-]C1=C(Cl)CC1Cl | 243 ± 3 | 15 ± 3
CC1CCC(O)=C1SC#CO | CC1CCC(O)=C1[S+]=C=C[O-] | 252 ± 3 | 22 ± 3
C=C1C=NC1SCCC | C=C1[CH-][NH+]=C1SCCC | 307 ± 3 | 150 ± 3
Oc1ncco1 | OC1=N[C]CO1 | 309 ± 2 | 226 ± 2